Lowest calculated barriers found (gas phase, no zero-point energy; reactants and products apart; closed-shell steps only)

product, reaction energy, barrier (kJ/mol)

# CO/C(C)=C1\NCO1
C=[NH+]/C([O-])=C(/C)OC	-12 ± 2	132 ± 2
C=O.COC(C)=C=N	62 ± 2	211 ± 2
C=C=C1NCO1.CO	141 ± 2	331 ± 2
# CCSC[C@@H]1C[C@@]1(C)Br
Br.C=C1CC1CSCC	132 ± 3	255 ± 3
CCSC/C(C)=C(/C)Br	-44 ± 3	286 ± 9
# C1=CC2=C(CC2)O1.ClC1=CC1
Cl[C@@]12C[C@@H]1[C@@]13CCC1=C[C@@H]2O3	-202 ± 3	42 ± 3
# CC1=CCSC1C
C=C/C(C)=C(/C)S	70 ± 2	270 ± 2
C=CC(C)C(C)=S	74 ± 2	279 ± 2
C=C/C(C)=C\CS	79 ± 2	289 ± 9
C.Cc1ccsc1	4 ± 2	326 ± 2
CC1=CCSCC1	6 ± 2	372 ± 2
# CP(CO)C(O)=S
CP(CO)C(=O)S	-14 ± 2	117 ± 2
C/P=C(\O)S.C=O	142 ± 2	169 ± 2
CP1COC1(O)S	68 ± 2	196 ± 2
C=PC.OC(O)=S	52 ± 2	278 ± 2
C=P(C)(O)C(O)=S	-10 ± 2	301 ± 2
# C=C(Br)C1CC1
BrC1=CCCC1	-97 ± 2	221 ± 9
Br.C#CC1CC1	135 ± 2	248 ± 2
C=C/C=C(\C)Br	-45 ± 2	260 ± 9
C=C1CC1CBr	42 ± 2	348 ± 2
# CP(C)/C=C/C=C/N
CP(C)[C@@H]1C=C[C@H]1N	73 ± 2	162 ± 2
CP(C)/C=C/CC=N	21 ± 2	278 ± 2
CP1CC1/C=C/CN	50 ± 2	393 ± 2
# O=C(O)/C(=C\B(O)O)C1CC1
OB1C=C(C2CC2)C(O)(O)O1	47 ± 3	211 ± 3
O.O=C1OB(O)C=C1C1CC1	50 ± 3	224 ± 3
O=C1OC1(CB(O)O)C1CC1	120 ± 3	243 ± 3
C=CC/C(=C/B(O)O)C(=O)O	-21 ± 3	255 ± 9
C=C(C)/C(=C/B(O)O)C(=O)O	-9 ± 3	343 ± 9